Computed reactions, easiest found (electronic energies, gas phase; reactants and products apart; closed-shell steps only; from a machine-learned potential)

C=CCCOCOCCC(C)=O
  C=CCC.CC(=O)CCOC=O   Ea = 88.1 ± 2.1 kcal/mol; ΔE -13.7 ± 0.5 kcal/mol

* * *

C#[N+][O-].COCOCC(C)=O
  COCOCC1(C)OC=NO1   Ea = 17.3 ± 0.8 kcal/mol; ΔE -35.1 ± 0.8 kcal/mol
  C#N.COC[O+]([O-])CC(C)=O   Ea = 64.6 ± 0.8 kcal/mol; ΔE 49.5 ± 0.8 kcal/mol